Calculated reaction energies (electronic energies, gas phase; reactants and products apart; closed-shell steps only)

{"reactant": "CC[C@@H]1C[C@H](C)[C@@H]1O", "reactions_ev": [{"product": "CCCC(C=O)CC", "reaction_energy": -0.53, "error": 0.01}, {"product": "C=C[C@H](O)[C@@H](C)CC", "reaction_energy": -0.08, "error": 0.01}]}

---

{"reactant": "CCOC(Br)CN=O", "reactions_ev": [{"product": "CCOC(CBr)N=O", "reaction_energy": 0.1, "error": 0.02}, {"product": "Br.CCO/C=C/N=O", "reaction_energy": 0.57, "error": 0.03, "type": "loss of hydrogen bromide"}, {"product": "CCOC(Br)/C=N/O", "reaction_energy": -0.64, "error": 0.02, "type": "[1,3] hydrogen shift"}, {"product": "CCBr.O=CCN=O", "reaction_energy": 0.49, "error": 0.02}]}

---

{"reactant": "CB1N=C(C)CN1", "reactions_ev": [{"product": "C=C1CNB(C)N1", "reaction_energy": -0.2, "error": 0.02, "type": "[1,3] hydrogen shift"}, {"product": "C[BH-]1N=C(C)C=[NH+]1", "reaction_energy": 1.35, "error": 0.02, "type": "hydrogen shift"}, {"product": "CB=NCC(C)=N", "reaction_energy": 1.47, "error": 0.02}, {"product": "CB=N.CCC#N", "reaction_energy": 1.58, "error": 0.02}]}

---

{"reactant": "C/C(=C/Br)N1CBCS1", "reactions_ev": [{"product": "C/C(CBr)=[N+]1/C=[BH-]CS1", "reaction_energy": -0.35, "error": 0.03, "type": "[1,4] hydrogen shift"}]}

---

{"reactant": "C#CNBN.FC1=NN2CC12", "reactions_ev": [{"product": "NBN=C=C[C@@]1(F)NN2C[C@@H]21", "reaction_energy": -1.55, "error": 0.03, "type": "addition"}, {"product": "NBN=C=C[C@@]1(F)NN2C[C@H]21", "reaction_energy": -1.51, "error": 0.03, "type": "addition"}]}

---

{"reactant": "O=C1OCC1(O)[SiH3]", "reactions_ev": [{"product": "O=C=C(O)CO[SiH3]", "reaction_energy": -0.09, "error": 0.02}, {"product": "C=C(O)[SiH3].O=C=O", "reaction_energy": -0.93, "error": 0.02, "type": "retro-[2+2] cycloaddition"}, {"product": "OC1=C(O[SiH3])CO1", "reaction_energy": 0.45, "error": 0.02}, {"product": "C=O.O=C=C(O)[SiH3]", "reaction_energy": 1.74, "error": 0.02, "type": "retro-[2+2] cycloaddition"}, {"product": "O=CC(O)[SiH3].[C-]#[O+]", "reaction_energy": 0.09, "error": 0.02, "type": "loss of carbon monoxide"}, {"product": "COC(=O)C(=O)[SiH3]", "reaction_energy": -0.2, "error": 0.02}]}

---

{"reactant": "CCC(C)(C)OC1CS1", "reactions_ev": [{"product": "CCC(C)(C)OCC=S", "reaction_energy": 0.23, "error": 0.03}, {"product": "CC1(C)CCC(CS)O1", "reaction_energy": -0.77, "error": 0.03}, {"product": "C=C(S)OC(C)(C)CC", "reaction_energy": 0.13, "error": 0.03}]}

---

{"reactant": "C=C(N)C(C)C(=S)Cl", "reactions_ev": [{"product": "C=C(N)C(C)=C=S.Cl", "reaction_energy": 0.78, "error": 0.02, "type": "loss of hydrogen chloride"}, {"product": "C/C=C(\\S)Cl.C=C=N", "reaction_energy": 1.55, "error": 0.02}, {"product": "C#CN.C/C=C(\\S)Cl", "reaction_energy": 2.16, "error": 0.02}, {"product": "CC(=N)C(C)C(=S)Cl", "reaction_energy": -0.16, "error": 0.02, "type": "[1,3] hydrogen shift"}, {"product": "CC1=C(Cl)SCC1N", "reaction_energy": -0.5, "error": 0.02}]}